Addition: 10 computed examples (gas phase, electronic energies; relative to separate molecules; closed-shell steps only; ±0.03 eV)

(reaction energy; eV)
C/C=C(\N)OC.SC(Cl)CCl>>CC[C@@](N)(OC)S[C@H](Cl)CCl  -0.85
CC1(N)C=NC1.OC=C=S>>C[C@@]1(N)CN[C@@H]1C(=S)C=O  -1.97
C=C(O)CN.O=C1CN=C1F>>C=C(CN)OC1(F)NCC1=O  -0.60
NC1=CC(Cl)C1.O=C(O)C#CO>>N=C1C[C@@H](Cl)[C@@H]1/C(=C/O)C(=O)O  -2.75
C/C=N/C=O.C=CO[SiH2]C>>C[SiH2]OCCC(C)N=C=O  -1.72
C/C=N/C=O.C=CO[SiH2]C>>C=CO[Si@@H](C)[C@H](C)/N=C\O  -0.88
CCNC(=O)F.S[C@@]12CC[C@@H]1C2>>CCN[C@@](O)(F)S[C@@]12CC[C@@H]1C2  0.35
Brc1ccco1.CC1=C(O)C1>>CC1=C(OC2(Br)C=CCO2)C1  -0.24
C1=CC2(CN2)N1.O=C1C=C(Cl)C1>>OC1=C[C@@](Cl)([C@H]2N[C@]23C=CN3)C1  -0.79
C=CCNCS.OCCCCS>>OCCCC(S)CCCNCS  -0.96